Calculated reactions, lowest barriers found (gas phase, electronic energies; reactants and products apart; closed-shell steps only)

# CCNOC=C=NSN
* CC=N.NS/N=C/C=O, energy change -46.7 ± 0.6 kcal/mol   Ea = 21.4 ± 0.7 kcal/mol
* CC=N.NS/N=C\C=O, energy change -43.2 ± 0.6 kcal/mol   Ea = 23.7 ± 0.7 kcal/mol

# CC1CNB1N.N#CSC1=CC1
* CC1[NH2+][B-]12NCC1CC12SC#N, energy change -32.7 ± 0.8 kcal/mol   Ea = 64.4 ± 0.8 kcal/mol

# O=C(F)C1(S)CCC1
* F.O=C1SC12CCC2, energy change 25.9 ± 0.6 kcal/mol   Ea = 42.5 ± 0.6 kcal/mol
* OC1(F)SC12CCC2, energy change 19.7 ± 0.6 kcal/mol   Ea = 44.6 ± 0.6 kcal/mol
* CCCC(=S)C(=O)F, energy change -2.5 ± 0.6 kcal/mol   Ea = 69.4 ± 0.6 kcal/mol
* O=CF.S=C1CCC1, energy change 24.8 ± 0.6 kcal/mol   Ea = 88.1 ± 2.1 kcal/mol
* O=C(F)[C@@H]1CC[C@@H]1S, energy change -1.1 ± 0.6 kcal/mol   Ea = 96.2 ± 0.6 kcal/mol
* O=C=C(S)CCCF, energy change 14.2 ± 0.6 kcal/mol   Ea = 98.2 ± 0.6 kcal/mol

# C=C(C)C(C)(C)C(=O)S
* C=C(C)C(C)(C)C(O)=S, energy change 3.4 ± 0.6 kcal/mol   Ea = 31.7 ± 0.7 kcal/mol
* CC(C)=C(C)C.O=C=S, energy change -6.0 ± 0.7 kcal/mol   Ea = 33.9 ± 0.6 kcal/mol
* CC1CSC(=O)C1(C)C, energy change -21.7 ± 0.6 kcal/mol   Ea = 61.2 ± 2.1 kcal/mol
* C=C(C)C(C)C.O=C=S, energy change -5.4 ± 0.6 kcal/mol   Ea = 70.7 ± 0.6 kcal/mol

# CC1=NCPN1
* CC1=[NH+][P-]CN1, energy change 26.0 ± 0.4 kcal/mol   Ea = 51.4 ± 0.5 kcal/mol
* CC(=N)/N=C\P, energy change 27.9 ± 0.4 kcal/mol   Ea = 65.9 ± 0.4 kcal/mol
* C=C1NCPN1, energy change 13.3 ± 0.4 kcal/mol   Ea = 68.3 ± 0.5 kcal/mol
* CC1=NC[PH2]=N1, energy change 23.0 ± 0.4 kcal/mol   Ea = 77.5 ± 0.5 kcal/mol
* C=C=NCPN, energy change 33.0 ± 0.4 kcal/mol   Ea = 83.7 ± 0.4 kcal/mol
* C.C1N=C2N=[PH]12, energy change 71.4 ± 0.5 kcal/mol   Ea = 105.2 ± 0.5 kcal/mol

# CC1NC1(C)C
* CC(=N)C(C)C, energy change -15.5 ± 0.4 kcal/mol   Ea = 60.8 ± 2.0 kcal/mol
* C=C(C)C(C)N, energy change -7.6 ± 0.4 kcal/mol   Ea = 67.6 ± 0.4 kcal/mol
* C=CC(C)(C)N, energy change -7.5 ± 0.4 kcal/mol   Ea = 69.5 ± 0.4 kcal/mol
* CCN=C(C)C, energy change -9.9 ± 0.4 kcal/mol   Ea = 69.6 ± 0.4 kcal/mol
* C/C=N/C(C)C, energy change -10.8 ± 0.4 kcal/mol   Ea = 71.5 ± 0.4 kcal/mol
* C.CC1(C)C=N1, energy change 29.5 ± 0.4 kcal/mol   Ea = 106.8 ± 0.4 kcal/mol

# N/C([O-])=C\CC=O
* [NH3+]/C([O-])=C\C=C\[O-], energy change 31.8 ± 0.5 kcal/mol   Ea = 33.1 ± 0.5 kcal/mol

# CC(S)/C(F)=N\O
* C/C=C(\F)N=O.S, energy change 33.6 ± 0.5 kcal/mol   Ea = 52.4 ± 0.5 kcal/mol
* C[C@@H]1S[C@]1(F)NO, energy change 9.5 ± 0.5 kcal/mol   Ea = 77.8 ± 0.5 kcal/mol
* CC(S)=C=NO.F, energy change 29.1 ± 0.5 kcal/mol   Ea = 82.5 ± 0.5 kcal/mol
* C.O=N/C(F)=C\S, energy change 36.6 ± 0.5 kcal/mol   Ea = 83.9 ± 0.5 kcal/mol

# C/N=C1/SCN2OC12
* C/N=C1/SC=NC1O, energy change -49.2 ± 0.6 kcal/mol   Ea = 45.5 ± 2.1 kcal/mol

# CN(O)C(=O)C=S
* C=[N+]([O-])/C(O)=C\S, energy change 18.3 ± 0.5 kcal/mol   Ea = 44.8 ± 0.7 kcal/mol
* CN1OC(S)C1=O, energy change 6.2 ± 0.5 kcal/mol   Ea = 44.8 ± 0.5 kcal/mol
* CN1SC(O)C1=O, energy change -27.4 ± 0.5 kcal/mol   Ea = 50.9 ± 2.1 kcal/mol
* C=NC(=O)C=S.O, energy change -13.5 ± 0.5 kcal/mol   Ea = 69.0 ± 0.5 kcal/mol
* O=C1C(S)CN1O, energy change 0.3 ± 0.5 kcal/mol   Ea = 76.2 ± 0.5 kcal/mol
* CN=O.[OH+]=C=C[S-], energy change 87.1 ± 0.5 kcal/mol   Ea = 82.1 ± 0.5 kcal/mol

# CCC1(SC)C=C1OC#N
* CCC(=C=CN=C=O)SC, energy change -53.2 ± 0.7 kcal/mol   Ea = 26.3 ± 0.7 kcal/mol
* C=S.CCC1=CC1OC#N, energy change 12.4 ± 0.7 kcal/mol   Ea = 40.9 ± 0.7 kcal/mol

# C[C@@H]1CC[C@@](C)(Cl)[C@@]12CNO2
* C=N.C[C@@H]1CC[C@@](C)(Cl)C1=O, energy change -29.8 ± 0.8 kcal/mol   Ea = 41.7 ± 2.1 kcal/mol
* C=C1CC[C@@H](C)[C@]12CNO2.Cl, energy change 23.2 ± 0.8 kcal/mol   Ea = 51.9 ± 0.8 kcal/mol